Calculated reactions and barriers (gas phase, electronic energies; reactants and products apart)

reactant: C[C:1](=O)[OH:2].N#CC=[NH:3]
product: C[C:1](=O)/[N:3]=C/C#N.[OH2:2]
bonds: broken C1-O2, N3-H4; formed C1-N3, O2-H4
barrier: 213 ± 2 kJ/mol
reaction energy: +33 ± 2 kJ/mol

reactant: N=C[C:3]#[N:4].O=[C:2](O)[CH3:1]
product: N=C/[C:3]([C:2](=O)O)=[N:4]/[CH3:1]
bonds: broken C1-C2; formed C1-N4, C2-C3
barrier: 466 ± 9 kJ/mol
reaction energy: +3 ± 2 kJ/mol